Isomers, calculated energies in kJ/mol (gas phase, no zero-point energy; best shapes found; machine-learned potential, ±3 kJ/mol)

| isomer | energy |
|---|---|
| CCC1=CN=C(C)CC1 | 0 |
| CCC1=CCC(C)=NC1 | 5 |
| C/C=C1/CCC(C)=NC1 | 17 |
| CC1=NCC2(CC1)CC2 | 43 |
| C=C1CCC2(CC2)CN1 | 68 |
| C=C=NCC1(CC)CC1 | 172 |